Easiest reactions found, calculated (gas phase, electronic energies; products apart; closed-shell steps only)

From [C-]#[N+]CC=N

| product | reaction energy (kJ/mol) | barrier (kJ/mol) |
|---|---|---|
| C1=NC=NC1 | -93 ± 2 | 199 ± 2 |
| N=CC1C=N1 | +76 ± 1 | 255 ± 2 |
| [C-]#[N+]C[C]N | +117 ± 1 | 376 ± 1 |
| C1=NC1.[C-]#[NH+] | +191 ± 1 | 390 ± 2 |
| [C-]#[N+]C(C)=N | -30 ± 1 | 399 ± 1 |
| [C-]#[N+]CC#N.[H][H] | +95 ± 2 | 439 ± 1 |


From CCC(Cl)(CCl)C(C)C

| product | reaction energy (kJ/mol) | barrier (kJ/mol) |
|---|---|---|
| C/C=C(\CCl)C(C)C.Cl | +76 ± 3 | 208 ± 3 |
| CC/C(=C/Cl)C(C)C.Cl | +75 ± 3 | 217 ± 3 |
| CC(C)C(C)(CCl)CCl | +2 ± 3 | 290 ± 3 |
| CCC(Cl)(Cl)CC(C)C | +6 ± 3 | 301 ± 3 |
| CCCC(Cl)(Cl)C(C)C | +1 ± 3 | 302 ± 3 |


From CNC(C)(NO)OCOC

| product | reaction energy (kJ/mol) | barrier (kJ/mol) |
|---|---|---|
| C=C(NC)OCOC.NO | +110 ± 3 | 325 ± 3 |
| C.CN/C(=N/O)OCOC | +32 ± 3 | 371 ± 3 |
| CC(=N)NO.COCOC | +53 ± 3 | 408 ± 3 |